Calculated reaction energies (gas phase, no zero-point energy; products apart; closed-shell steps only; machine-learned potential, ±0.6 kcal/mol)

# C=CC(O)S(C)(=O)=O

| product | reaction energy (kcal/mol) |
|---|---|
| C=CC(O)=S(C)(=O)O | 50.4 |
| C=CC(O)S(=C)(=O)O | 47.7 |
| CS(=O)(=O)C1(O)CC1 | 4.7 |
| C=C=CS(C)(=O)=O.O | 27.6 |
| C=S1(=O)OCCC1O | 37.7 |
| C=COS(C)(=O)=CO | 65.6 |